Easiest computed reactions found for CC(=O)OC[Si](C)(C)C, by partner (electronic energies, gas phase; reactants and products apart; ±0.8 kcal/mol)

methanethiol: CSC(C)(O)OC[Si](C)(C)C, barrier 39.5 kcal/mol, ΔE +3.0 kcal/mol
ammonia: CC(N)(O)OC[Si](C)(C)C, barrier 43.3 kcal/mol, ΔE +4.5 kcal/mol
hydrogen bromide: CC(=O)Br.C[Si](C)(C)CO, barrier 22.1 kcal/mol, ΔE +12.5 kcal/mol
imidazole: CC(=O)n1ccnc1.C[Si](C)(C)CO, barrier 53.0 kcal/mol, ΔE +9.2 kcal/mol
hydroxylamine: CC(O)(NO)OC[Si](C)(C)C, barrier 36.6 kcal/mol, ΔE +0.2 kcal/mol